Easiest reactions found, calculated (gas phase, electronic energies; products apart; closed-shell steps only; from a machine-learned potential)

reaction, barrier, reaction energy (eV)
C=CC(P)C1=NCN=C1 -> C=CC(P)c1c[nH]cn1 | 1.58 ± 0.03 | -0.63 ± 0.03
C=CC(P)C1=NCN=C1 -> C=CC(P)c1cnc[nH]1 | 1.61 ± 0.03 | -0.61 ± 0.03
C=CC(P)C1=NCN=C1 -> C=C[C@H]1P[C@]12C=NCN2 | 1.95 ± 0.09 | 0.45 ± 0.03
C=CC(P)C1=NCN=C1 -> C=CC(P)C1=NCN[C]1 | 3.51 ± 0.03 | 1.48 ± 0.03
C/C(=C(\N)S)N(C=O)C1=[S+][BH2-]1 -> C/C(=C(\[NH3+])[S-])N(C=O)C1=[S+][BH2-]1 | 1.52 ± 0.03 | 1.01 ± 0.03
C/C(=C(\N)S)N(C=O)C1=[S+][BH2-]1 -> CC(C(N)=S)N(C=O)C1=[S+][BH2-]1 | 1.90 ± 0.03 | -0.62 ± 0.03
C/C(=C(\N)S)N(C=O)C1=[S+][BH2-]1 -> C/C(=N\C1=[S+][BH2-]1)C(N)=S.C=O | 2.78 ± 0.03 | 1.03 ± 0.03
C/C(=C(\N)S)N(C=O)C1=[S+][BH2-]1 -> CC(=C=N)N(C=O)C1=[S+][BH2-]1.S | 2.95 ± 0.03 | 1.33 ± 0.03
C/C(=C(\N)S)N(C=O)C1=[S+][BH2-]1 -> C=C(/N=C1/[BH2-]S1)C(=[NH2+])S.C=O | 3.36 ± 0.03 | 2.27 ± 0.04
C[Si]1(C)CCCC1=O -> C[Si]1(C)CCC1C=O | 2.67 ± 0.02 | 0.38 ± 0.02
C[Si]1(C)CCCC1=O -> C=CC[Si](C)(C)C=O | 2.99 ± 0.02 | 0.93 ± 0.02
C[Si]1(C)CCCC1=O -> C[Si]1(C)CCC=C1O | 3.00 ± 0.02 | 0.15 ± 0.02
C[Si]1(C)CCCC1=O -> C=C[Si](C)(C)C(C)=O | 3.74 ± 0.09 | 0.63 ± 0.02
C[Si]1(C)CCCC1=O -> C=[Si](C)C(=O)CCC | 3.91 ± 0.02 | 1.78 ± 0.02
C/N=C(/C(C)C)C(C)Br -> Br.C=N/C(=C\C)C(C)C | 2.37 ± 0.03 | 0.87 ± 0.03
C/N=C(/C(C)C)C(C)Br -> Br.C=C/C(=N\C)C(C)C | 2.41 ± 0.03 | 0.88 ± 0.03
C/N=C(/C(C)C)C(C)Br -> CNC(=C(C)C)C(C)Br | 3.07 ± 0.03 | 0.14 ± 0.03
O=C1CC2=C(Br)C1(Cl)SCO2 -> C=S.O=C1CC(=O)C(Br)=C1Cl | 0.35 ± 0.03 | -1.34 ± 0.04
O=C1CC2=C(Br)C1(Cl)SCO2 -> O=C1[C@H]2[C@H]3OCS[C@]1(Cl)[C@@]23Br | 3.02 ± 0.09 | -0.68 ± 0.03
C#C[C@H](O)[C@](C)(N)CC -> C=C=CO.CCC(C)=N | 2.17 ± 0.03 | 0.80 ± 0.03
C#C[C@H](O)[C@](C)(N)CC -> C/C=C(/C)N.C=C=CO | 2.53 ± 0.03 | 0.93 ± 0.03
C#C[C@H](O)[C@](C)(N)CC -> C#CC(O)C(=C)CC.N | 3.26 ± 0.03 | 0.95 ± 0.03
C#C[C@H](O)[C@](C)(N)CC -> C#C[C@H](O)[C@](C)([NH3+])[CH-]C | 3.27 ± 0.03 | 3.12 ± 0.03
C#C[C@H](O)[C@](C)(N)CC -> C=C1O[C@@H]1[C@](C)(N)CC | 3.41 ± 0.03 | 0.12 ± 0.03
C[C@]1(N)[C@H](N)[C@]1(N)O -> C[C@]1(N)[C@H](N)[C@]1([NH3+])[O-] | 1.78 ± 0.03 | 1.07 ± 0.02
C[C@]1(N)[C@H](N)[C@]1(N)O -> C[C@H](N)[C@H](N)C(N)=O | 2.29 ± 0.03 | -1.68 ± 0.02
C[C@]1(N)[C@H](N)[C@]1(N)O -> CC(N)(CN)C(=N)O | 2.31 ± 0.02 | -1.18 ± 0.02
C[C@]1(N)[C@H](N)[C@]1(N)O -> C[C@](N)([C]N)[C@@H](N)O | 2.41 ± 0.03 | 0.70 ± 0.02
C[C@]1(N)[C@H](N)[C@]1(N)O -> C[C@@]1(N)C(=N)[C@H]1N.O | 2.73 ± 0.02 | 1.09 ± 0.02
C/C=C1\C(Cl)CCN1C=O -> C=CC1=CCCN1C=O.Cl | 2.05 ± 0.03 | 0.84 ± 0.03
C/C=C1\C(Cl)CCN1C=O -> C[C@H](C=O)C1=NCC[C@@H]1Cl | 2.59 ± 0.03 | 0.33 ± 0.03
C/C=C1\C(Cl)CCN1C=O -> C/C=C1/N=CCC1Cl.C=O | 3.77 ± 0.03 | 1.58 ± 0.03
C/C=C1\C(Cl)CCN1C=O -> CC1OCN2CCC(Cl)=C12 | 3.92 ± 0.03 | 0.94 ± 0.03
C/C=C1\C(Cl)CCN1C=O -> C=CC(Cl)/C(CC)=N/C=O | 4.03 ± 0.09 | 0.98 ± 0.03